Calculated barriers (gas phase, no zero-point energy; relative to separate molecules; closed-shell steps only)

{"reactant": "CBC.CC(=O)CCC(=O)OC(C)=O", "reactions_kj_mol": [{"product": "CB(C)OC(C)OC(=O)CCC(C)=O", "barrier": 33, "error": 4, "type": "addition"}, {"product": "CB(C)OC(CCC(C)=O)OC(C)=O", "barrier": 54, "error": 4, "type": "addition"}]}


{"reactant": "CCCOC(=S)N=S", "reactions_kj_mol": [{"product": "CCC=O.S=C=NS", "barrier": 145, "error": 9}, {"product": "CC/C=[O+]/C(=S)N[S-]", "barrier": 157, "error": 9, "type": "[1,4] hydrogen shift"}, {"product": "CCCOSN=C=S", "barrier": 160, "error": 9, "type": "[1,3] shift of a group"}, {"product": "C=CC.O=C(S)N=S", "barrier": 178, "error": 9, "type": "loss of propene"}, {"product": "SC1=NSCCCO1", "barrier": 263, "error": 9}, {"product": "S=NC1(S)CCCO1", "barrier": 304, "error": 9}]}


{"reactant": "CC(=O)OC(=O)CCC#N.O", "reactions_kj_mol": [{"product": "CC(=O)OC(O)(O)CCC#N", "barrier": 152, "error": 3, "type": "addition"}]}


{"reactant": "C#CCC(=O)OC(C)=O.C=P", "reactions_kj_mol": [{"product": "CC(=O)OC(=O)C=C=CCP", "barrier": 91, "error": 3, "type": "addition"}, {"product": "C#CCC(=O)OC(=C)OPC", "barrier": 125, "error": 3, "type": "addition"}, {"product": "C=P/C=C/CC(=O)OC(C)=O", "barrier": 129, "error": 3, "type": "addition"}]}


{"reactant": "BO.FCC1CO1", "reactions_kj_mol": [{"product": "CC(CF)OBO", "barrier": 154, "error": 2}, {"product": "OBOCCCF", "barrier": 155, "error": 2}, {"product": "C1COC1.OBF", "barrier": 178, "error": 2}, {"product": "COC(BO)CF", "barrier": 192, "error": 2}, {"product": "CC1CO1.OBF", "barrier": 209, "error": 2}]}


{"reactant": "FCC(F)F.S", "reactions_kj_mol": [{"product": "F.FCC(F)S", "barrier": 289, "error": 2}, {"product": "F.FC(F)CS", "barrier": 300, "error": 2}]}


{"reactant": "NCCC(=O)C=S", "reactions_kj_mol": [{"product": "C=C(O)C=S.C=N", "barrier": 178, "error": 2}, {"product": "OC1(C=S)CCN1", "barrier": 212, "error": 2}, {"product": "C=CN.O=C=CS", "barrier": 225, "error": 2}, {"product": "OC1=CSNCC1", "barrier": 249, "error": 2}, {"product": "NCCC(O)=C=S", "barrier": 277, "error": 9, "type": "[1,3] hydrogen shift"}]}


{"reactant": "N.OCF", "reactions_kj_mol": [{"product": "C=O.F.N", "barrier": 48, "error": 1, "type": "loss of hydrogen fluoride"}]}